[1,3] hydrogen shift: 15 computed examples (gas phase, electronic energies; closed-shell steps only)

reaction energy, barrier in kcal/mol
CC1CCC(O)=C=C1O → CC1CCC(=O)C=C1O: -45.9 ± 0.4, 19.1 ± 0.4
CCC=C=C(O)O → CC/C=C\C(=O)O: -43.9 ± 0.3, 35.5 ± 0.3
C=C=C(S)C(=C)NCC → C=CC(=S)C(=C)NCC: -18.1 ± 0.6, 45.1 ± 0.7
COC([O-])(F)CC(F)(F)F → COC(O)(F)[CH-]C(F)(F)F: 30.2 ± 0.7, 46.0 ± 0.7
OC12CNCC1=NNC2=S → OC12CNCC1=NN=C2S: 15.3 ± 0.7, 47.1 ± 0.7
COCC(=O)OP(=O)(O)O → COCC(=O)OP(=O)([O-])[OH2+]: 31.9 ± 0.7, 52.0 ± 0.7
S=NC1OCN[SiH2]O1 → S/N=C1\OCN[SiH2]O1: -27.2 ± 2.1, 55.5 ± 2.1
CS(=O)/C=C/OCB(O)O → [CH2-][S+](O)/C=C/OCB(O)O: 33.4 ± 0.7, 58.1 ± 0.7
C=CC(Cl)C(=C)O → C=CC(Cl)C(C)=O: -9.9 ± 0.5, 61.4 ± 0.5
[BH3-][O+](C)CC(N)=O → [BH3-][O+](C)/C=C(\N)O: 24.7 ± 0.5, 61.7 ± 0.5
CC(C)(C)/C=C/OCS(C)(=O)=O → C=S(=O)(O)CO/C=C/C(C)(C)C: 46.1 ± 0.8, 63.9 ± 0.8
CC(=O)CCC(=O)OP(=O)(O)O → C=C(O)CCC(=O)OP(=O)(O)O: 14.0 ± 0.8, 72.2 ± 0.8
O=C(O)CC(=O)OP(=O)(O)O → O=C(O)/C=C(\O)OP(=O)(O)O: 11.3 ± 0.8, 72.4 ± 0.8
O=C(CCl)OP(=O)(O)O → O=P(O)(O)O/C(O)=C\Cl: 24.3 ± 0.6, 73.5 ± 0.6
O=C(CC1CO1)OP(=O)(O)O → O=P(O)(O)O/C(O)=C\C1CO1: 15.3 ± 0.8, 77.4 ± 0.8